Addition, calculated barrier and reaction energy (electronic energies, gas phase; relative to separate molecules; closed-shell steps only)

(barrier, reaction energy; kcal/mol)
CC(=O)O.N#CC=O | CC(=O)OC(O)C#N | 8.2 ± 0.6 | -13.4 ± 0.6
CBC.N#CCc1ccccc1 | CB(C)/N=C\Cc1ccccc1 | 9.2 ± 0.8 | -37.4 ± 0.8
C=CO.N#CBr | N=C(Br)CC=O | 19.1 ± 0.4 | -28.2 ± 0.4
BO.CS(=O)(=O)C#N | CS(=O)(=O)/C=N/BO | 19.1 ± 0.6 | -41.9 ± 0.6
C=C/C=C/OC.N#CC(=O)O | C=CCC(OC)OC(=O)C#N | 21.1 ± 0.8 | -15.3 ± 0.8
CSCC#CCl.FC1=C(CCl)NS1 | CSC/C(=C\Cl)C1(F)SN=C1CCl | 29.7 ± 0.9 | -53.7 ± 0.9
COCC#N.Oc1ccccc1 | COCC(=N)C1C=CC=CC1=O | 31.1 ± 0.9 | +9.3 ± 0.8
C=CC(=C)C.N#CCF | C=CC(=C)CC(=N)CF | 31.2 ± 0.6 | -10.9 ± 0.6
C1=CCC=C1.C[Si](C)(C)C#N | C[Si](C)(C)C(=N)C1C=CC=C1 | 35.5 ± 0.8 | +8.1 ± 0.8
FCC1=CCN1.NC1CC=NC1 | N[C@H]1CN[C@@H](N2CC=C2CF)C1 | 44.0 ± 0.9 | -14.6 ± 0.8
C1=CCC=C1.N#CN | N#CNC1C=CCC1 | 44.2 ± 0.6 | -14.8 ± 0.6
C=COC.N#CCCO | COC(C)N=C=CCO | 44.4 ± 0.7 | +5.1 ± 0.6
C#N.c1cc[nH]c1 | N#CC1C=CCN1 | 44.9 ± 0.5 | +1.7 ± 0.5
N#Cc1cccs1.c1c[nH]cn1 | N=C(c1cccs1)C1C=NC=N1 | 45.2 ± 0.8 | +6.5 ± 0.8
C#N.COCC#N | COC=C=NC=N | 46.0 ± 0.5 | +20.5 ± 0.5
CC(C)(C)C#N.S | CC(C)(C)C(=N)S | 46.8 ± 0.5 | -4.0 ± 0.5
C=CC#N.CN | C=CC(=N)NC | 49.0 ± 0.4 | -15.1 ± 0.4
N#CCF.NN | N=C(CF)NN | 50.0 ± 0.4 | -20.9 ± 0.4
CCO.N#CCC#N | CCOC(=N)CC#N | 50.9 ± 0.6 | -17.6 ± 0.6
COc1ccc(C#N)cc1.P | COc1ccc(C(=N)P)cc1 | 52.7 ± 0.8 | -5.7 ± 0.8
N#CCO.c1ccoc1 | N#CCOC1CC=CO1 | 53.2 ± 0.6 | -6.4 ± 0.6
N#CC(N)=O.S | NC([O-])=C=[NH+]S | 53.2 ± 0.4 | +36.4 ± 0.4
CP(C)C#N.O=CO | CP(C)/C=N/OC=O | 68.8 ± 0.6 | +37.8 ± 0.6
CS.N#Cc1ccc(F)cc1 | N#CC1=CCC(F)=CC1CS | 74.8 ± 0.8 | +7.6 ± 0.8
N#CC(N)=O.c1ccncc1 | N=C=C(N)Oc1ccncc1 | 92.0 ± 0.8 | +35.1 ± 0.8